Calculated reaction energies (gas phase, electronic energies; closed-shell steps only; ±0.6 kcal/mol)

Reactant: CN1CCON2CC12
Product: CN(CCO)C1C=N1
Reaction energy: -19.9 kcal/mol

Reactant: CN1CCON2CC12
Product: C=CN(C)C1CN1O
Reaction energy: +0.2 kcal/mol

Reactant: CN1CCON2CC12
Product: CN1CCOC12CN2
Reaction energy: -37.8 kcal/mol

Reactant: CN1CCON2CC12
Product: CN1CC=NOCC1
Reaction energy: -19.5 kcal/mol